Computed barriers and reaction energies (gas phase, no zero-point energy; products apart; closed-shell steps only; from a machine-learned potential)

reactant: CC(C)[C:1]1=N[S:2][C:3]1(Cl)[Cl:4]
product: CC(C)[C:1]12N=[S:2]1([Cl:4])=[C:3]2Cl
bonds: broken C3–Cl4; formed C1–S2, S2–Cl4
barrier: 235 ± 9 kJ/mol
reaction energy: 143 ± 3 kJ/mol

reactant: CC[C@@:1]12[CH2:2][C@:3]1(NC)[O:4]2
product: CC[C:1]([C:3](NC)=[CH2:2])=[O:4]
bonds: broken C1–C2, C3–O4
barrier: 28 ± 2 kJ/mol
reaction energy: -256 ± 2 kJ/mol

reactant: CC[C@@:1]12[CH2:2][C@:3]1(NC)[O:4]2
product: CC[C:1](=[CH2:2])[C:3](NC)=[O:4]
bonds: broken C1–O4, C2–C3
barrier: 71 ± 2 kJ/mol
reaction energy: -298 ± 2 kJ/mol

reactant: C=C[NH:1][N:2](CC)[S:3]C=[O:4]
product: C(=[S:3])[OH:4].C=C/[N:1]=[N:2]\CC
bonds: broken N1–H5, N2–S3; formed O4–H5
barrier: 99 ± 3 kJ/mol
reaction energy: 75 ± 3 kJ/mol

reactant: C=CN[N:1]([CH2:2]C)[S:3]C=[O:4]
product: C(=[S:3])[OH:4].C=CN/[N:1]=[CH:2]\C
bonds: broken N1–S3, C2–H5; formed O4–H5
barrier: 146 ± 3 kJ/mol
reaction energy: 25 ± 3 kJ/mol

reactant: C[CH2:4][N:3](SC=O)[NH:2]C=[CH2:1]
product: C([CH3:1])=[NH:2].C/[CH:4]=[N:3]/SC=O
bonds: broken N2–N3, C4–H5; formed C1–H5
barrier: 162 ± 3 kJ/mol
reaction energy: -49 ± 3 kJ/mol

reactant: CC(CO)([C:1]#[O+])[BH3-:2]
product: CC(CO)([CH:1]=O)[BH2:2]
bonds: broken B2–H3; formed C1–H3
barrier: 44 ± 2 kJ/mol
reaction energy: -51 ± 2 kJ/mol

reactant: C[C:1](C#[O+])([CH2:2][OH:3])[BH3-:4]
product: C[C:1](=C=O)[BH2:4].[CH2:2]=[O:3].[H:5][H:6]
bonds: broken C1–C2, O3–H5, B4–H6; formed H5–H6
barrier: 160 ± 2 kJ/mol
reaction energy: 97 ± 2 kJ/mol

reactant: OCC(Br)[P:1]12=N[CH:2]1[O:3]2
product: OCC(Br)/[P:1]=N/[CH:2]=[O:3]
bonds: broken P1–C2, P1–O3
barrier: 96 ± 2 kJ/mol
reaction energy: 25 ± 2 kJ/mol

reactant: OCC(Br)[P:1]12=N[CH:2]1[O:3]2
product: OCC(Br)/[P:1]=N\[CH:2]=[O:3]
bonds: broken P1–C2, P1–O3
barrier: 119 ± 2 kJ/mol
reaction energy: 20 ± 3 kJ/mol

reactant: BrC(C[OH:1])[P:2]12=[N:3][CH:4]1[O:5]2
product: BrC1C[O:1][P:2]1[NH:3][CH:4]=[O:5]
bonds: broken O1–H6, P2–C4, P2–O5; formed O1–P2, N3–H6
barrier: 122 ± 2 kJ/mol
reaction energy: -61 ± 2 kJ/mol

reactant: OCC(Br)[P:1]12=[N:2][CH:3]1[O:4]2
product: OCC(Br)[P:1]=[O:4].[N:2]#[CH:3]
bonds: broken P1–N2, P1–C3, C3–O4
barrier: 163 ± 2 kJ/mol
reaction energy: 37 ± 3 kJ/mol

reactant: OC[CH:1]([Br:2])[P:3]12=[N:4][CH:5]1O2
product: OC[CH:1]1[P:3]([Br:2])O[CH:5]=[N:4]1
bonds: broken C1–Br2, P3–N4, P3–C5; formed C1–N4, Br2–P3
barrier: 178 ± 2 kJ/mol
reaction energy: -128 ± 3 kJ/mol

reactant: C=CS[C:1](F)([CH3:2])[Br:3]
product: C=CS[C:1](F)=[CH2:2].[BrH:3]
bonds: broken C1–Br3, C2–H4; formed Br3–H4
barrier: 170 ± 2 kJ/mol
reaction energy: 89 ± 2 kJ/mol

reactant: F[C:3](Br)([S:2]C=[CH2:1])[CH3:4]
product: C([CH3:1])=[S:2].F[C:3](Br)=[CH2:4]
bonds: broken S2–C3, C4–H5; formed C1–H5
barrier: 237 ± 2 kJ/mol
reaction energy: 104 ± 2 kJ/mol

reactant: C=CS[C:1](Br)([CH3:2])[F:3]
product: C=CS[C:1](Br)=[CH2:2].[FH:3]
bonds: broken C1–F3, C2–H4; formed F3–H4
barrier: 250 ± 2 kJ/mol
reaction energy: 64 ± 2 kJ/mol

reactant: C[C:3](F)(Br)[S:2]C=[CH2:1]
product: C[C:3](F)(Br)[CH2:1]C=[S:2]
bonds: broken S2–C3; formed C1–C3
barrier: 277 ± 9 kJ/mol
reaction energy: -25 ± 2 kJ/mol